Isomers by computed energy, kcal/mol (gas phase, electronic energies; best shapes found; machine-learned potential, ±0.7 kcal/mol)

| isomer | energy |
|---|---|
| C=C1[C@H](C)C(=N)[C@]1(C)N(C)C | 0.0 |
| C#CC(C)(/C(N)=C/C)N(C)C | 12.9 |
| C#CC(C)(C(=N)CC)N(C)C | 13.1 |

| isomer | energy |
|---|---|
| CP/C(F)=C\C(=S)Cl | 0.0 |
| CP/C(F)=C/C(=S)Cl | 2.0 |
| CPC1(F)C=C(Cl)S1 | 7.6 |

| isomer | energy |
|---|---|
| C/C(O)=C(C)/C(Br)=C(/C)Br | 0.0 |
| C=C(/C(Br)=C(\C)Br)C(C)O | 9.4 |
| C=C(Br)/C(Br)=C(\C)C(C)O | 9.6 |
| C/C(Br)=C(\Br)[C@]1(C)C[C@@H]1O | 14.9 |
| C=C(Br)[C@H](Br)[C@]1(C)O[C@@H]1C | 17.6 |
| C=C(Br)[C@H](Br)[C@]1(C)C[C@@H]1O | 17.6 |

| isomer | energy |
|---|---|
| C[C@@H]1[C@H](Cl)CO[C@H]1C | 0.0 |
| C/C=C(\C)C(O)CCl | 8.9 |
| C[C@H](O)[C@H](C)/C=C\Cl | 10.8 |
| C=C[C@H](C)[C@@H](O)CCl | 12.4 |
| C[C@H]1[C@H](C)O[C@H]1CCl | 16.1 |